Easiest reactions found, calculated (gas phase, no zero-point energy; relative to separate molecules; products apart, ions in contact; closed-shell steps only; machine-learned potential)

Reactions of CNC(F)(Br)C(=N)N
→ C/N=C(\F)C(N)(N)Br: Ea = 1.01 ± 0.03 eV; reaction energy +0.13 ± 0.02 eV
→ CC(F)(NBr)C(=N)N: Ea = 3.55 ± 0.02 eV; reaction energy +0.60 ± 0.02 eV

* * *

Reactions of CCC(C)=C=N/C(C)=N\C
→ C=N/C(C)=N\C=C(/C)CC: Ea = 1.19 ± 0.03 eV; reaction energy -0.32 ± 0.03 eV

* * *

Reactions of C=C1OCC12CN2
→ C=[NH+][C-]1COC1=C: Ea = 1.92 ± 0.02 eV; reaction energy +0.84 ± 0.02 eV
→ C=C1CN1.C=C=O: Ea = 3.01 ± 0.09 eV; reaction energy +0.64 ± 0.02 eV
→ C#CC1(CO)CN1: Ea = 3.79 ± 0.02 eV; reaction energy +0.26 ± 0.02 eV
→ C=COCC1=NC1: Ea = 4.09 ± 0.02 eV; reaction energy +0.32 ± 0.02 eV

* * *

Reactions of C=C/C(S)=C\S.N/C=C(\N)CCl
→ C=CC(=S)[C@H](S)[C@H](N)[C@@H](N)CCl: Ea = 0.87 ± 0.04 eV; reaction energy -0.68 ± 0.04 eV
→ C=C[C@](S)(CS)[C@](N)(C=N)CCl: Ea = 1.34 ± 0.04 eV; reaction energy -0.45 ± 0.04 eV
→ C=C[C@H](S)[C@H](S)[C@@](N)(C=N)CCl: Ea = 1.68 ± 0.04 eV; reaction energy -0.52 ± 0.04 eV

* * *

Reactions of COC1(CBr)CC1(C)C
→ C=C(OC)C(C)(C)CBr: Ea = 2.28 ± 0.03 eV; reaction energy -0.52 ± 0.03 eV
→ CO/C(=C\Br)C(C)(C)C: Ea = 2.88 ± 0.03 eV; reaction energy -0.21 ± 0.03 eV
→ CO/C(=C\Br)CC(C)C: Ea = 2.94 ± 0.03 eV; reaction energy -0.15 ± 0.03 eV
→ CC1(C)C/C1=C\Br.CO: Ea = 3.17 ± 0.03 eV; reaction energy +1.18 ± 0.03 eV
→ COC1(C(C)(C)Br)CC1: Ea = 3.23 ± 0.03 eV; reaction energy +0.03 ± 0.03 eV
→ CC1(C)C=C1CBr.CO: Ea = 3.50 ± 0.03 eV; reaction energy +1.79 ± 0.03 eV

* * *

Reactions of C1=[S+][SiH-]O1.C=C=NOC=S
→ N#CC/[SiH]=[O+]/C=S.O=C[S-]: Ea = 0.23 ± 0.09 eV; reaction energy -1.83 ± 0.09 eV

* * *

Reactions of CC1(O)CCOB1O
→ C=C1CCOB1O.O: Ea = 2.38 ± 0.02 eV; reaction energy +0.50 ± 0.02 eV
→ CC1=CCOB1O.O: Ea = 2.79 ± 0.03 eV; reaction energy +0.21 ± 0.02 eV
→ CC(O)(BO)CC=O: Ea = 3.38 ± 0.03 eV; reaction energy +1.82 ± 0.02 eV
→ C=CC(C)(O)B(O)O: Ea = 3.61 ± 0.02 eV; reaction energy +0.10 ± 0.02 eV
→ CCOB(O)C(C)=O: Ea = 3.70 ± 0.03 eV; reaction energy +0.07 ± 0.02 eV
→ C.O=C1CCOB1O: Ea = 3.90 ± 0.03 eV; reaction energy +0.57 ± 0.02 eV

* * *

Reactions of C[C@](O)(S)[C@@]1(Cl)CC=CC1=N
→ CC(O)=S.NC1=C(Cl)CC=C1: Ea = 1.12 ± 0.03 eV; reaction energy +0.48 ± 0.03 eV
→ CC(=S)C1(Cl)CC=CC1=N.O: Ea = 2.10 ± 0.03 eV; reaction energy +0.67 ± 0.03 eV
→ CC(=O)C1(Cl)CC=CC1=N.S: Ea = 2.22 ± 0.03 eV; reaction energy +0.48 ± 0.03 eV
→ C[C@]1(O)S[C@H]2CC(=N)[C@]1(Cl)C2: Ea = 2.49 ± 0.03 eV; reaction energy -0.41 ± 0.03 eV
→ C[C@@]1(S)O[C@@H]2CC[C@@]1(Cl)C2=N: Ea = 3.22 ± 0.03 eV; reaction energy +0.27 ± 0.03 eV
→ C=C(S)C1(Cl)CC=CC1=N.O: Ea = 3.23 ± 0.03 eV; reaction energy +0.77 ± 0.03 eV
→ C=CC[C@@](Cl)(C#N)[C@@](C)(O)S: Ea = 4.68 ± 0.03 eV; reaction energy +0.58 ± 0.03 eV

* * *

Reactions of CC(C)=C(BO)CCO
→ CC(C)=C1CCOB1O.[H][H]: Ea = 1.29 ± 0.03 eV; reaction energy -0.95 ± 0.03 eV
→ C=C(BO)C(C)C.C=O: Ea = 2.15 ± 0.03 eV; reaction energy +0.88 ± 0.03 eV
→ C=CC(BO)=C(C)C.O: Ea = 3.04 ± 0.03 eV; reaction energy +0.40 ± 0.03 eV

* * *

Reactions of CNC(=C=C=N)N(C)C#CBr
→ CNC1=C=C([NH-])C(Br)=C=[N+]1C: Ea = 1.15 ± 0.03 eV; reaction energy +0.81 ± 0.09 eV

* * *

Reactions of C=C(NN)C(=C)C(C)O
→ C=C([C-](C)[NH+]=N)C(C)O: Ea = 1.81 ± 0.03 eV; reaction energy +0.31 ± 0.03 eV
→ CC(O)C1=C(NN)CC1: Ea = 1.98 ± 0.03 eV; reaction energy +0.30 ± 0.03 eV
→ C=C1[C@H](C)O[C@@]1(C)NN: Ea = 2.06 ± 0.03 eV; reaction energy +0.28 ± 0.03 eV
→ C=CC(=C)NN.CC=O: Ea = 3.80 ± 0.03 eV; reaction energy +0.61 ± 0.03 eV

* * *

Reactions of CC(=O)/C(=C/F)ON
→ CC(O)=C=CF.N=O: Ea = 2.88 ± 0.02 eV; reaction energy +2.10 ± 0.02 eV